Computed reactions and their energies (gas phase, electronic energies; products apart; machine-learned potential, ±0.6 kcal/mol)

Reactant: COC1=C(C)C(C)N1C
Product: C/C=C(C)/C(=N/C)OC
Reaction energy: -15.7 kcal/mol

Reactant: COC1=C(C)C(C)N1C
Product: C/C=C(C)\C(=N/C)OC
Reaction energy: -21.4 kcal/mol

Reactant: COC1=C(C)C(C)N1C
Product: C/C=N/C.CC#COC
Reaction energy: +35.3 kcal/mol

Reactant: C=C1OC(F)O1
Product: C=C=O.O=CF
Reaction energy: -7.1 kcal/mol

Reactant: C=C1OC(F)O1
Product: CC1=[O+][C-](F)O1
Reaction energy: +32.6 kcal/mol